Loss of methanol, calculated (gas phase, electronic energies; products apart; closed-shell steps only; machine-learned potential, ±0.6 kcal/mol)

(barrier, reaction energy; kcal/mol)
CO[C@H]1N[C@@H]1N(C)C>>CN(C)C1C=N1.CO  66  27
CO[C@H]1N[C@@H]1C>>CC1C=N1.CO  65  27
C=C(C(C)C)C(O)OC>>C=C(C=O)C(C)C.CO  45  9
COC[C@H]1N[C@@H]1C1CC1>>C=C1NC1C1CC1.CO  81  26
CO[C@H]1CC[C@@]1(O)F>>CO.OC1(F)C=CC1  78  24
CO[C@H]1N[C@@H]1CF>>CO.FCC1C=N1  65  28
COC[C@H]1N[C@@H]1C(=O)O>>C=C1NC1C(=O)O.CO  79  26
COC[C@H]1N[C@@H]1CF>>C=C1NC1CF.CO  83  25
COC(C)C(N)=S>>C=CC(N)=S.CO  74  21
CO[C@H]1N[C@@H]1C>>CC1=CN1.CO  87  56
C/C=N/C(C)(Br)OC>>C=C(Br)/N=C/C.CO  78  24
CO[C@H]1N[C@@H]1C1CC1>>C1=NC1C1CC1.CO  66  27